Computed reactant, transition state and product (electronic energies, gas phase; from a machine-learned potential, ±2 kJ/mol)

O=C1CCCC1=S → O=C1CCC=C1S

Start (Å)
O -0.27 1.90 -1.74
C -0.17 1.03 -0.92
C -0.29 -0.47 -1.14
C 0.38 -1.09 0.09
C 0.06 -0.10 1.23
C 0.12 1.25 0.57
S 0.47 2.68 1.22
H -1.35 -0.70 -1.17
H 0.14 -0.75 -2.10
H 1.46 -1.13 -0.06
H 0.03 -2.09 0.30
H 0.71 -0.17 2.09
H -0.97 -0.26 1.57

Saddle point (Å), 231 kJ/mol above the start
O -0.69 1.82 -1.57
C -0.32 0.95 -0.84
C -0.18 -0.53 -1.18
C 0.30 -1.23 0.10
C 0.53 -0.13 1.09
C 0.12 1.16 0.63
S 0.19 2.70 1.37
H -1.13 -0.90 -1.54
H 0.54 -0.62 -1.99
H 1.24 -1.77 -0.05
H -0.41 -1.96 0.47
H 0.88 -0.28 2.10
H -0.76 0.87 1.35

Product (Å), -40 kJ/mol from the start
O -1.11 1.65 -1.17
C -0.51 0.76 -0.60
C -0.16 -0.60 -1.16
C 0.55 -1.34 -0.02
C 0.60 -0.34 1.10
C 0.01 0.83 0.78
S -0.20 2.26 1.74
H -1.08 -1.10 -1.48
H 0.46 -0.47 -2.04
H 1.55 -1.67 -0.30
H 0.00 -2.23 0.29
H 1.07 -0.56 2.05
H -0.87 2.89 0.76

Bond lengths, start to saddle to product (Å; atoms in order): C5-H13 1.10, 1.65, 3.56; S7-H13 3.29, 2.07, 1.34